Computed reactions, easiest found (electronic energies, gas phase; relative to the pair in contact; products in contact; from a machine-learned potential, ±3 kJ/mol)

From CN=C=N.C[S-]

| product | barrier (kJ/mol) | reaction energy (kJ/mol) | kind |
|---|---|---|---|
| CN=C=[N-].CS | 5 | -7 | hydrogen transfer between molecules |
| C/N=C(/[NH-])SC | 39 | +4 | addition |
| CSN(C)[C-]=N | 186 | +175 | addition |
| CSC.N#C[NH-] | 260 | -34 | substitution at carbon |

* * *

From C[S-].N=C=NCC1CO1

| product | barrier (kJ/mol) | reaction energy (kJ/mol) | kind |
|---|---|---|---|
| CS.[N-]=C=NCC1CO1 | 1 | -18 | hydrogen transfer between molecules |
| CS/C([NH-])=N\CC1CO1 | 26 | -16 | addition |
| CSCC1CN=C([NH-])O1 | 70 | -146 |  |
| CSN([C-]=N)CC1CO1 | 187 | +173 | addition |

* * *

From C[S-].N=C=NCC1CCC1

| product | barrier (kJ/mol) | reaction energy (kJ/mol) | kind |
|---|---|---|---|
| CS.[N-]=C=NCC1CCC1 | 6 | -3 | hydrogen transfer between molecules |
| CS/C([NH-])=N\CC1CCC1 | 74 | +3 | addition |
| C=CCCCSC.N#C[NH-] | 230 | -37 |  |
| [CH2-]C(CCSC)CN=C=N | 236 | +160 |  |
| [CH2-]CC(CN=C=N)CSC | 248 | +181 |  |

* * *

From C=[NH2+].COC(=O)CN=C=N

| product | barrier (kJ/mol) | reaction energy (kJ/mol) | kind |
|---|---|---|---|
| COC(=O)CN(C#[NH+])CN | 34 | +20 | addition |
| C=[NH+]C(=N)NCC(=O)OC | 96 | -10 | addition |
| C/[O+]=C1/CN=C(N)C(N)O1 | 369 | -40 |  |